[1,3] shift of a group, calculated (gas phase, electronic energies; closed-shell steps only)

(barrier, reaction energy; kcal/mol)
CCB(O)C(C)(C#CCl)N=O>>CCB(O)O/N=C(/C)C#CCl  18 ± 1  -48 ± 1
S=C1SN=C2CC=C1O2>>O=C1C(=S)SN=C2CC12  19 ± 1  -20 ± 1
COC/C(=C/ON)CPC>>COCC(N)(C=O)CPC  33 ± 2  -48 ± 1
N=CC#CSCN>>N=CC(=C=S)CN  33 ± 1  -14 ± 1
N=NC1(N)CO1>>NC1=NNCO1  43 ± 2  -34 ± 1
CSC1=C(F)C1SC>>CSC1=CC1(F)SC  47 ± 1  -13 ± 1
CNC(Br)(Br)C(=N)OC>>CNC(=O)C(Br)(Br)NC  56 ± 1  -20 ± 1
N#C[C@@]1(C=O)P[SiH2][C@H]1N>>NC1[SiH2]PN=C=C1C=O  57 ± 2  +16 ± 1
NC1CCC(CS)=N1>>NC1(CS)CCC=N1  68 ± 1  +2 ± 1
C#CC(O)C1=[S+][BH2-]1>>OC=C=CC1=[S+][BH2-]1  68 ± 1  -9 ± 1